[R]C=CCOC=C (loss of acetaldehyde): computed barriers against R (gas phase, electronic energies; closed-shell steps only; lowest routes found; machine-learned potential)

R = methyl: C=COC/C=C/C → C=C=CC.CC=O

barrier, kJ/mol
C=COC/C=C/CF → C=C=CCF.CC=O: 242 ± 2
C=COC/C=C/Br → C=C=CBr.CC=O: 247 ± 2
C=COC/C=C/C#N → C=C=CC#N.CC=O: 247 ± 2
C=COC/C=C/SC → C=C=CSC.CC=O: 249 ± 3
C=COC/C=C/F → C=C=CF.CC=O: 249 ± 2
C=COC/C=C/CCl → C=C=CCCl.CC=O: 249 ± 2
C=CCOC=C → C=C=C.CC=O: 250 ± 1
C=COC/C=C/OC(F)(F)F → C=C=COC(F)(F)F.CC=O: 250 ± 3
C=COC/C=C/CN → C=C=CCN.CC=O: 250 ± 3
C=COC/C=C/C#CC → C=C=CC#CC.CC=O: 250 ± 2
C=CC/C=C/COC=C → C=C=CCC=C.CC=O: 251 ± 2
C=COC/C=C/C → C=C=CC.CC=O: 251 ± 1
C=COC/C=C/C(=O)O → C=C=CC(=O)O.CC=O: 251 ± 2
C=COC/C=C/B(O)O → C=C=CB(O)O.CC=O: 251 ± 3
C=COC/C=C/c1cccs1 → C=C=Cc1cccs1.CC=O: 252 ± 3
C=COC/C=C/[SiH3] → C=C=C[SiH3].CC=O: 253 ± 2
C=COC/C=C/C(=C)C → C=C=CC(=C)C.CC=O: 256 ± 2
C=COC/C=C/c1ccco1 → C=C=Cc1ccco1.CC=O: 256 ± 2
C=COC/C=C/O → C=C=CO.CC=O: 257 ± 1
C=COC/C=C/CCO → C=C=CCCO.CC=O: 257 ± 2
C=COC/C=C/CC → C=C=CCC.CC=O: 258 ± 2
C=COC/C=C/N(C)C → C=C=CN(C)C.CC=O: 259 ± 3
C=COC/C=C/S(C)=O → C=C=CS(C)=O.CC=O: 259 ± 3
C=COC/C=C/C(C)(C)C → C=C=CC(C)(C)C.CC=O: 260 ± 2
C=COC/C=C/OC → C=C=COC.CC=O: 262 ± 2
C=COC/C=C/C(C)C → C=C=CC(C)C.CC=O: 263 ± 2